Loss of ethylene, calculated barrier and reaction energy (electronic energies, gas phase; products apart; closed-shell steps only; from a machine-learned potential, ±2 kJ/mol)

(barrier, reaction energy; kJ/mol)
CC[C@H]1C=CN[C@H]1C → C=C.CC1C=CCN1: 286, +128
C=C[C@H](C)C1=C[C@H]1C → C/C=C1C=C\1C.C=C: 320, +110
CCOC(Br)CC → C=C.CCC(O)Br: 283, +83
C=CC(O)(CO)CO → C=C.O=C(CO)CO: 355, +53
CCN(C)C(F)Cl → C=C.CNC(F)Cl: 336, +93
C=NC#CCCC → C=C.C=C=CN=C: 252, +106